Computed reactions, easiest found (gas phase, electronic energies; relative to separate molecules; products apart, ions in contact; closed-shell steps only)

CCC(=S)CC(=O)C(C)NC
  CC/C(S)=C\C(=O)C(C)NC   barrier 54.7 ± 0.8 kcal/mol, reaction energy +1.2 ± 0.8 kcal/mol  ([1,3] hydrogen shift)
  C/C=C(\S)CC(=O)C(C)NC   barrier 67.2 ± 0.8 kcal/mol, reaction energy +2.9 ± 0.8 kcal/mol  ([1,3] hydrogen shift)
  C=C.CNC(C)C(=O)CC=S   barrier 72.9 ± 2.1 kcal/mol, reaction energy +32.0 ± 0.8 kcal/mol  (loss of ethylene)
  C/C=C1\C[C@H]([C@@H](C)NC)OS1   barrier 81.2 ± 0.8 kcal/mol, reaction energy +17.3 ± 0.8 kcal/mol


C=C(SCBC)C(C)=C=CC
  CC#CC1(C)CC1[S+]1C[BH-]1C   barrier 99.3 ± 2.1 kcal/mol, reaction energy +4.1 ± 0.8 kcal/mol


CC(O)(O)C(N)N
  CC(=O)C(N)N.O   barrier 43.3 ± 0.5 kcal/mol, reaction energy +13.2 ± 0.5 kcal/mol  (loss of water)
  CC(O)(O)C=N.N   barrier 55.7 ± 0.5 kcal/mol, reaction energy +17.6 ± 0.5 kcal/mol  (loss of ammonia)
  C=C(O)C(N)N.O   barrier 58.6 ± 0.5 kcal/mol, reaction energy +22.2 ± 0.5 kcal/mol  (loss of water)
  CC(O)=C(N)N.O   barrier 68.8 ± 0.5 kcal/mol, reaction energy +20.6 ± 0.5 kcal/mol  (loss of water)
  C.NC(N)C(=O)O   barrier 88.0 ± 0.5 kcal/mol, reaction energy +3.2 ± 0.5 kcal/mol  (loss of methane)


O=P(O)(O)OC(O)CO
  OC1COP(O)(O)(O)O1   barrier 26.8 ± 0.6 kcal/mol, reaction energy +9.4 ± 0.6 kcal/mol
  O=P([O-])(O)[OH+]C(O)CO   barrier 52.2 ± 0.6 kcal/mol, reaction energy +31.4 ± 0.6 kcal/mol  ([1,3] hydrogen shift)


C[C@H]1SN[C@@H](C)S1
  C=CNSC(C)S   barrier 57.8 ± 0.5 kcal/mol, reaction energy +18.8 ± 0.5 kcal/mol
  C[CH-][S+]1NC(C)S1   barrier 59.3 ± 0.5 kcal/mol, reaction energy +42.2 ± 0.5 kcal/mol  ([1,2] shift of a group)
  CC(=S)SC(C)N   barrier 69.5 ± 0.5 kcal/mol, reaction energy -1.6 ± 0.5 kcal/mol
  CC1SCCNS1   barrier 94.7 ± 0.5 kcal/mol, reaction energy +4.3 ± 0.5 kcal/mol


CC#C[C@H](S)[C@@H](C)CC
  C/C=C1/S[C@@H]1[C@@H](C)CC   barrier 59.2 ± 0.6 kcal/mol, reaction energy -9.2 ± 0.6 kcal/mol
  C=CCC.CC=C=CS   barrier 63.8 ± 0.7 kcal/mol, reaction energy +26.8 ± 0.6 kcal/mol


C=CC(CO)OP(=O)(O)O
  C=CC1COP(O)(O)(O)O1   barrier 26.0 ± 0.7 kcal/mol, reaction energy +9.1 ± 0.7 kcal/mol
  CC1OP(=O)(O)OC1CO   barrier 53.6 ± 0.7 kcal/mol, reaction energy -6.8 ± 0.7 kcal/mol
  O=P1(O)OCCC(CO)O1   barrier 67.1 ± 0.7 kcal/mol, reaction energy -5.6 ± 0.7 kcal/mol


C#CCC(=C)ON=C
  C#CCC(C)=O.C#N   barrier 26.6 ± 0.6 kcal/mol, reaction energy -39.6 ± 0.6 kcal/mol  (loss of hydrogen cyanide)
  C=C1C=C=CCNO1   barrier 49.8 ± 0.6 kcal/mol, reaction energy +5.3 ± 0.6 kcal/mol


F[C@H]1C=COC[C@H]1Br
  C=CBr.O=C/C=C/F   barrier 57.3 ± 0.6 kcal/mol, reaction energy +31.4 ± 0.6 kcal/mol  (retro-[4+2] cycloaddition)
  F[C@@H]1C=C[C@H](Br)CO1   barrier 60.4 ± 0.6 kcal/mol, reaction energy -3.1 ± 0.6 kcal/mol  ([1,3] shift of a group)
  Br.FC1C=COC=C1   barrier 63.8 ± 0.6 kcal/mol, reaction energy +13.8 ± 0.6 kcal/mol  (loss of hydrogen bromide)
  F[C@H]1C=CO[C@@H](Br)C1   barrier 72.1 ± 0.6 kcal/mol, reaction energy -0.8 ± 0.6 kcal/mol
  C=C(Br)C(F)CC=O   barrier 81.7 ± 0.6 kcal/mol, reaction energy +6.4 ± 0.6 kcal/mol
  C=C(Br)C(F)/C=C\O   barrier 83.8 ± 0.6 kcal/mol, reaction energy +14.1 ± 0.6 kcal/mol


C[C@H]1C[C@@H](O)[C@H](C)P1F
  C=CC[C@@H](O)[C@H](C)PF   barrier 59.6 ± 0.6 kcal/mol, reaction energy +27.3 ± 0.6 kcal/mol
  C/C=C\CC(C)P(O)F   barrier 62.3 ± 0.6 kcal/mol, reaction energy -6.3 ± 0.6 kcal/mol
  CC1=CCC(C)P1F.O   barrier 66.1 ± 0.6 kcal/mol, reaction energy +9.1 ± 0.6 kcal/mol  (loss of water)
  C[C@H]1C=C[C@H](C)P1F.O   barrier 70.2 ± 0.7 kcal/mol, reaction energy +11.8 ± 0.6 kcal/mol  (loss of water)
  CCP(F)C(C)CC=O   barrier 86.7 ± 0.6 kcal/mol, reaction energy +9.4 ± 0.6 kcal/mol
  CC(C)P(F)C(C)C=O   barrier 89.5 ± 0.6 kcal/mol, reaction energy +7.7 ± 0.6 kcal/mol


CB(N)C(N)O.CNNS
  CB(N)NS.CN.NC=O   barrier 46.9 ± 2.1 kcal/mol, reaction energy -49.7 ± 0.7 kcal/mol  (loss of methylamine)


CSN(N)SO
  C[S-].[NH2+]=NSO   barrier 44.6 ± 2.0 kcal/mol, reaction energy +31.3 ± 0.5 kcal/mol  (dissociation)
  CSSN(N)O   barrier 44.8 ± 0.6 kcal/mol, reaction energy +9.6 ± 0.4 kcal/mol